Isomers by computed energy, kJ/mol (electronic energies, gas phase; best shapes found; machine-learned potential, ±2 kJ/mol)

isomer,energy
C=CN(CC)C(C=O)SC,0
C/C=[N+](CC)\C(=C/[O-])SC,17
C=CN([C]C(O)SC)CC,149

---

isomer,energy
CSC(C)C(C)=O,0
CSC(C)CC=O,33
CS/C(C)=C/CO,73
CS[C@@H]1CO[C@@H]1C,115
CS[C@@H](C)[C@@H]1CO1,122
[CH2-]/[O+]=C\C(C)SC,308